Isomers by computed energy, kcal/mol (gas phase, no zero-point energy; best shapes found; machine-learned potential)

| isomer | energy |
|---|---|
| O=CBCc1ccncc1 | 0.0 |
| O[C@H]1BC=C2C=CN=C[C@@H]21 | 10.6 ± 0.7 |
| [OH+]=C/[BH-]=C\c1ccncc1 | 14.2 ± 0.7 |
| O=C[B-]12CC13C=C[NH+]=CC23 | 35.4 ± 0.8 |
| O=CB1CC12C=CN=CC2 | 42.9 ± 0.7 |

| isomer | energy |
|---|---|
| O=C/C(O)=C\S | 0.0 |
| O/C=C(/O)C=S | 5.2 ± 0.4 |
| O=C(C=S)CO | 5.4 ± 0.4 |
| O=C1SC1CO | 6.0 ± 0.4 |
| O=C1COC1S | 15.4 ± 0.4 |
| OC1(C=S)CO1 | 21.9 ± 0.4 |
| OCC(O)=C=S | 23.5 ± 0.5 |
| OCC12[CH-][S+]1O2 | 33.7 ± 0.4 |

| isomer | energy |
|---|---|
| N#CCCBCC=O | 0.0 |
| C1=NB(C2CO2)CC1 | 6.1 ± 0.6 |
| B1CCC(C2CO2)=N1 | 10.0 ± 0.6 |
| N#CCCBC1CO1 | 23.8 ± 0.6 |
| N#CCC[BH-]1C2C[O+]12 | 26.2 ± 0.6 |

| isomer | energy |
|---|---|
| C/C=C(\C)N(C)C(C)C | 0.0 |
| CC[C@]1(C)C[C@@H](C)N1C | 0.2 ± 0.6 |
| C=CCC(C)(CC)NC | 1.9 ± 0.6 |

| isomer | energy |
|---|---|
| FC(F)(F)c1ccc(CBS)cc1 | 0.0 |
| FC(F)(F)C1=CC=C2CBSC2C1 | 14.4 ± 0.9 |
| FC(F)(F)C1=C[C@H]2SBC[C@@H]2C=C1 | 20.7 ± 0.9 |
| FC(F)(F)C1C=CC(=CBS)C=C1 | 22.9 ± 0.9 |
| BSC1(C(F)(F)F)C=CC(=C)C=C1 | 40.9 ± 0.9 |

| isomer | energy |
|---|---|
| CC1CON=C1CN | 0.0 |
| C=C(C)/C(CN)=[NH+]\[O-] | 17.4 ± 0.6 |
| C=C(C)C(CN)N=O | 27.4 ± 0.6 |

| isomer | energy |
|---|---|
| O/N=C/COC(F)(F)F | 0.0 |
| [O-]/[NH+]=C/COC(F)(F)F | 12.6 ± 0.6 |
| O=NCCOC(F)(F)F | 14.7 ± 0.6 |

| isomer | energy |
|---|---|
| C=N/C(N)=C\C(=O)C(C)O | 0.0 |
| CC(O)/C(O)=C1\CN=C1N | 12.2 ± 0.7 |
| C=NC(N)=C=C(O)C(C)O | 31.3 ± 0.7 |
| CC(O)C(=O)C1=C(N)N1C | 51.5 ± 0.7 |
| C=NC([NH3+])=C=C([O-])C(C)O | 54.9 ± 0.7 |

| isomer | energy |
|---|---|
| CC(=O)NBCc1ccco1 | 0.0 |
| C/C(O)=N\BCc1ccco1 | 15.9 ± 0.8 |
| CC(=O)N1BCC12CC=CO2 | 24.9 ± 0.8 |
| CC(=O)NB1CC12C=CCO2 | 45.2 ± 0.8 |

| isomer | energy |
|---|---|
| CC#C/C(CC)=C(/C)O[SiH3] | 0.0 |
| C=C([SiH3])/C=C(/CC)C(C)=O | 4.9 ± 0.7 |
| CCC(=C=C(C)[SiH3])C(C)=O | 7.6 ± 0.7 |